Calculated relative energies of isomers, kcal/mol (electronic energies, gas phase; best shapes found; from a machine-learned potential, ±0.6 kcal/mol)

C[C@H]1C[C@@H](C)[C@@](C)(F)C1  0.0
C=C(C)C[C@@H](C)[C@@H](C)F  18.4
C[C@@H](F)[C@]1(C)CC1(C)C  24.7

CN1SCCC1C#N  0.0
C=NC(C#N)CCS  2.2
CNC(C#N)CC=S  4.7
C=CC(C#N)N(C)S  19.4
C=NSCCC=C=N  28.8
C=CSN(C)C=C=N  43.0

O=C1C=C(Cl)SC1  0.0
Oc1csc(Cl)c1  2.0
O=C=CC1(Cl)CS1  28.4
[O-]C1=C[S+]=C(Cl)C1  33.7
S=C(Cl)/C=C1\CO1  47.8
OC1=C=C(Cl)SC1  51.6

O=C/C([SiH3])=C/C=C\S  0.0
O=C/C([SiH3])=C\C=C\S  1.3
C=CC(S)C([SiH3])=C=O  3.7
O=C[C@@]1([SiH3])C[C@H]2S[C@H]21  12.1
O=C[C@@]1([SiH3])C=C[C@H]1S  18.2